[1,4] hydrogen shift, calculated barrier and reaction energy (electronic energies, gas phase; from a machine-learned potential, ±2 kJ/mol)

barrier, reaction energy in kJ/mol
CC(O)(S)C1=NN1 → CC(O)([S-])C1=N[NH2+]1: 91, 64
CCN1CC(=O)C2=CC21 → C/C=[N+]1/CC([O-])=C2CC21: 146, 51
ClS[BH2-]C1=[O+]CC1 → Cl[SH+][BH2-]C1=CCO1: 164, 85
CS(=O)C1C=N1 → C[S+](O)C1[C-]=N1: 170, 135
O=[N+]([O-])C1C=N1 → [O-]N(O)C1C#[N+]1: 205, 121
C=CP(C)[SiH2]O → C/C=P(/C)=[SiH]\O: 211, 136